Calculated reactions (gas phase, electronic energies; relative to separate molecules; products apart, ions in contact; closed-shell steps only; ±3 kJ/mol)

reactant: C/[CH:1]=C1\S[C@H](F)[C@@:2]1(C)[CH2:3][SiH2:4]C
product: C[CH2:1]C1=[C:2](C)C(F)S1.C[SiH:4]=[CH2:3]
bonds: broken C2–C3, Si4–H5; formed C1–H5
reaction energy: +196 kJ/mol
barrier: 286 kJ/mol

reactant: C/C=[C:1]1\[S:2][C@H:3](F)[C@@:4]1(C)C[SiH2]C
product: CC=[C:1]=[C:4](C)C[SiH2]C.F[CH:3]=[S:2]
bonds: broken C1–S2, C3–C4
reaction energy: +160 kJ/mol
barrier: 314 kJ/mol

reactant: C/C(NN)=[CH:5]\C.S=[C:1]1[O:2][CH:3]1[Br:4]
product: C/C(=[NH+]/N)[CH:5](C)[C:1](=S)[CH:3]=[O:2].[Br-:4]
bonds: broken C1–O2, C3–Br4; formed C1–C5
reaction energy: -159 kJ/mol
barrier: 35 kJ/mol